Computed reactions and their energies (gas phase, no zero-point energy; relative to separate molecules; products apart, ions in contact; machine-learned potential, ±0.6 kcal/mol)

# N=CC(O)(O)C(=S)CS

| product | reaction energy (kcal/mol) | kind |
|---|---|---|
| NC1SCC(=S)C1(O)O | -17 |  |
| N=CC(=O)C(=S)CS.O | 10 | loss of water |
| C#N.OC(O)=C(S)CS | 5 | loss of hydrogen cyanide |
| NC=C(O)O.S=C=CS | 28 |  |

# OC1=CC1.[CH2-][S+](C)C

| product | reaction energy (kcal/mol) | kind |
|---|---|---|
| C[S+](C)C.[O-]C1=CC1 | -16 | hydrogen transfer between molecules |